Isomers, calculated energies in kJ/mol (gas phase, no zero-point energy; best shapes found; from a machine-learned potential, ±2 kJ/mol)

isomer,energy
CC(C)(F)C(Br)C=O,0
C[C@H](Br)[C@](C)(F)C=O,3
C[C@@]1(F)COC[C@@H]1Br,14
C[C@@H]1COC[C@@]1(F)Br,20

isomer,energy
C=C1C(=C)N(O)[C@@H](OC)[C@@H]1[SiH3],0
C=C(/C([SiH3])=C/OC)/C(C)=[NH+]/[O-],28
C=C(NO)C(=C)/C([SiH3])=C/OC,58
CO/C=C(\[SiH3])C1=C(NO)CC1,79

isomer,energy
C=C(NC)C(=O)C(=C)SS,0
C=C(NC)/C(O)=C1\CSS1,42
C=C(SS)C1(O)C/C1=N\C,150

isomer,energy
S/C=C/NCBr,0
S[C@@H]1CN[C@@H]1Br,26
S[C@@H](Br)[C@@H]1CN1,51

isomer,energy
C/C(=N\N)C(Br)CO,0
C/C(=N\N)C(O)CBr,1
C/C(NN)=C(\O)CBr,56
C[C@@]1(NN)O[C@H]1CBr,90

isomer,energy
Cc1nc(S)cn1C,0
CN1[C]N(C)C(=S)C1,127
Cn1[c-][n+](C)cc1S,138
CN1[C]N(C)[C@H]2S[C@H]21,194
C/N=C1\C=C(S)N1C,213
CN1[C]C(S)N(C)[C]1,340